[1,5] shift of a group: 12 computed examples (gas phase, electronic energies; closed-shell steps only; machine-learned potential)

reaction energy in kJ/mol
C/C(C(=O)Br)=C1\ON1Cl>>Cc1c(Br)on(Cl)c1=O  -108 ± 3
CC(=O)/C(=C1\CO1)C(C)(C)O>>CC1=C(C(C)(C)O)C(=O)CO1  -155 ± 2
CC(=N)/C(C)=C(/F)OC1=CC1>>C/C(NC1=CC1)=C(\C)C(=O)F  -165 ± 3
CC(/C=C/O)=C(\O)O[SiH2]CS>>C/C(=C/C(O)[SiH2]CS)C(=O)O  20 ± 3
C=CC(NC)=C1CC1>>C=C1CCC=C1NC  -155 ± 2
C/C=N/C(=C=C(C)F)CN>>CC#C/C(CN)=N\C(C)F  -36 ± 3
C=C1C(=C=C=O)N1S>>C=C1OC#C/C1=N\S  164 ± 2
CC#COC#CC(N)=O>>CC#COC(N)=C=C=O  -78 ± 3
C[N+](C)=CCC1CCC1>>[CH2+]C[C@H]1C[C@H](N(C)C)C1  292 ± 9
C[C@@]1(C/C=C\C#CBr)C[C@H]1S>>C=CC=C=C(Br)[C@]1(C)C[C@H]1S  -36 ± 3
C/C=N/C(=C=C(C)F)CN>>CC(C)/N=C(\C#CF)CN  77 ± 3
N=C1CC(F)C=N1>>F/C=C/N=C1\CN1  204 ± 2